Computed reactant, transition state and product (electronic energies, gas phase; from a machine-learned potential, ±3 kJ/mol)

O=CCS(=O)(=O)Cl.[Cl-] → O=CCCl.O=S([O-])Cl (substitution at carbon)

Start (Å)
C -0.03 -0.24 -0.32
S -0.18 -0.75 1.36
O -0.49 -2.14 1.39
O 0.87 -0.22 2.16
Cl -1.91 0.20 1.94
C 0.14 1.25 -0.57
O 0.04 2.10 0.28
H 0.84 -0.76 -0.75
H -0.89 -0.63 -0.86
H 0.36 1.44 -1.62
Cl 1.29 -0.44 -3.13

Saddle point (Å), 60 kJ/mol above the start
C 0.27 -0.26 -0.71
S -0.06 -0.65 1.47
O -0.03 -2.08 1.65
O 0.52 0.16 2.50
Cl -2.22 -0.15 1.52
C 0.14 1.23 -0.68
O 1.03 1.96 -0.31
H 1.26 -0.69 -0.68
H -0.58 -0.88 -0.91
H -0.84 1.61 -1.00
Cl 0.44 0.00 -3.00

Product (Å), -58 kJ/mol from the start
C 0.10 -0.44 -1.27
S 0.33 -0.08 2.61
O 0.89 -0.94 1.58
O -0.22 -0.77 3.75
Cl -1.74 0.71 1.42
C 0.19 1.07 -1.23
O 1.24 1.66 -1.29
H 1.09 -0.89 -1.23
H -0.55 -0.80 -0.48
H -0.77 1.59 -1.17
Cl -0.65 -0.86 -2.85

Changing bonds at start, saddle and product (Å; atoms numbered as listed): C1–S2 1.76, 2.24, 3.90; C1–Cl11 3.12, 2.32, 1.80


CN(CC(F)F)C(=O)CF → CN(CC(F)F)/C(O)=C\F ([1,3] hydrogen shift)

Start (Å)
C 2.02 0.98 0.46
C 0.67 1.33 -0.15
O 0.43 2.50 -0.39
N -0.19 0.33 -0.46
C -1.48 0.69 -1.05
C 0.07 -1.07 -0.23
F 1.94 0.12 1.54
C -0.78 -1.67 0.88
F -0.78 -0.87 1.97
F -2.07 -1.79 0.47
H 2.46 1.92 0.80
H 2.67 0.52 -0.29
H -1.38 1.66 -1.51
H -1.75 -0.06 -1.79
H -2.26 0.73 -0.29
H -0.15 -1.64 -1.14
H 1.11 -1.23 0.03
H -0.43 -2.66 1.18

Saddle point (Å), 265 kJ/mol above the start
C 2.12 0.92 0.45
C 0.84 1.08 -0.22
O 0.80 2.32 -0.59
N -0.17 0.25 -0.43
C -1.45 0.74 -0.93
C -0.01 -1.16 -0.18
F 2.23 -0.08 1.40
C -0.86 -1.67 0.96
F -0.82 -0.82 2.01
F -2.16 -1.77 0.58
H 1.75 2.37 0.17
H 2.91 0.80 -0.29
H -1.37 1.80 -1.12
H -1.70 0.22 -1.86
H -2.24 0.55 -0.20
H -0.28 -1.73 -1.07
H 1.03 -1.35 0.06
H -0.54 -2.66 1.30

Product (Å), 117 kJ/mol from the start
C 1.97 0.68 0.66
C 0.97 0.98 -0.18
O 0.97 2.21 -0.79
N -0.06 0.20 -0.63
C -1.38 0.79 -0.80
C -0.02 -1.23 -0.40
F 2.01 -0.46 1.39
C -0.79 -1.71 0.82
F -0.70 -0.83 1.84
F -2.12 -1.82 0.53
H 1.44 2.83 -0.23
H 2.85 1.30 0.78
H -1.28 1.78 -1.23
H -1.95 0.16 -1.48
H -1.93 0.86 0.14
H -0.46 -1.74 -1.26
H 1.01 -1.54 -0.31
H -0.45 -2.68 1.17

Changing bonds at start, saddle and product (Å; atoms numbered as listed): C1–H11 1.08, 1.52, 2.39; O3–H11 2.42, 1.21, 0.96